Isomers by computed energy, kcal/mol (electronic energies, gas phase; best shapes found; ±0.6 kcal/mol)

BNC(C)OC(F)(F)F  0.0
BNCCOC(F)(F)F  6.0
FC(F)(F)OCC1[BH2-][NH2+]1  28.2
[BH3-]/[NH+]=C\COC(F)(F)F  39.1
[BH3-][NH+](C=C)OC(F)(F)F  86.2